Calculated reactions, lowest barriers found (gas phase, no zero-point energy; products apart; closed-shell steps only; ±1.8 kJ/mol)

CCC(=O)/C=C/C(O)C1CC1

| product | reaction energy (kJ/mol) | barrier (kJ/mol) | kind |
|---|---|---|---|
| C=CC(=O)CC.O=CC1CC1 | 58 | 372 |  |